Computed reactant, transition state and product (gas phase, no zero-point energy; ±2 kJ/mol)

N#CCC#CCCCl → [C-]#[N+]CC#CCCCl ([1,2] shift of a group)

14
reactant, positions in Å
C 0.205 1.155 0.240
C -0.045 0.332 -0.604
C -0.338 -0.709 -1.588
C 0.507 2.162 1.257
C 0.599 1.582 2.601
N 0.676 1.137 3.664
C -0.361 -2.074 -0.918
Cl -0.678 -3.344 -2.128
H -1.301 -0.517 -2.060
H 0.417 -0.702 -2.373
H 1.453 2.654 1.032
H -0.263 2.932 1.267
H -1.148 -2.134 -0.173
H 0.592 -2.301 -0.454

14
transition state, 259 kJ/mol above the reactant
C 0.234 1.136 0.288
C 0.041 0.313 -0.573
C -0.199 -0.727 -1.569
C 0.479 2.126 1.301
C -0.640 1.739 2.672
N 0.450 1.419 3.035
C -0.217 -2.094 -0.901
Cl -0.515 -3.364 -2.116
H -1.150 -0.554 -2.070
H 0.582 -0.704 -2.330
H 1.533 2.284 1.496
H -0.006 3.078 1.121
H -1.010 -2.160 -0.163
H 0.735 -2.315 -0.429

14
product, 99 kJ/mol relative to the reactant
C 0.285 1.095 0.296
C 0.142 0.275 -0.574
C -0.048 -0.774 -1.574
C 0.460 2.113 1.329
C -1.225 1.823 3.283
N -0.465 1.946 2.403
C -0.065 -2.141 -0.906
Cl -0.321 -3.415 -2.125
H -0.986 -0.618 -2.105
H 0.752 -0.737 -2.312
H 1.467 2.069 1.739
H 0.313 3.106 0.908
H -0.872 -2.216 -0.186
H 0.879 -2.351 -0.414

Bond lengths, start to saddle to product (Å; atoms in order): C4–C5 1.47, 1.81, 2.60; C4–N6 2.62, 1.87, 1.43


CC(Cl)NCN(C)CF → C/C=N\CN(C)CF.Cl (loss of hydrogen chloride)

21
reactant, positions in Å
C 2.704 0.677 0.995
C 1.680 -0.380 1.332
Cl 2.089 -1.871 0.250
N 0.356 0.052 1.198
C -0.114 0.526 -0.095
N -1.437 -0.005 -0.357
C -2.228 0.848 -1.230
C -1.396 -1.354 -0.829
F -2.607 -1.966 -0.561
H 3.708 0.286 1.132
H 2.553 1.536 1.649
H 2.601 1.000 -0.038
H 1.824 -0.785 2.327
H -0.325 -0.557 1.623
H 0.611 0.244 -0.874
H -0.195 1.613 -0.097
H -3.206 0.395 -1.366
H -2.361 1.823 -0.765
H -1.765 0.985 -2.217
H -0.610 -1.903 -0.316
H -1.252 -1.420 -1.915

21
transition state, 88 kJ/mol above the reactant
C 2.567 1.071 1.124
C 1.562 0.110 1.615
Cl 1.579 -2.686 0.936
N 0.414 -0.080 1.082
C -0.043 0.424 -0.219
N -1.357 -0.088 -0.466
C -2.162 0.793 -1.300
C -1.337 -1.443 -0.967
F -2.566 -2.008 -0.720
H 3.485 0.511 0.944
H 2.779 1.802 1.903
H 2.268 1.581 0.213
H 1.778 -0.502 2.477
H -0.063 -0.922 1.408
H 0.707 0.112 -0.958
H -0.081 1.511 -0.186
H -3.152 0.359 -1.404
H -2.262 1.764 -0.817
H -1.733 0.933 -2.301
H -0.562 -2.024 -0.462
H -1.190 -1.474 -2.053

21
product, 40 kJ/mol relative to the reactant
C 2.548 1.253 0.962
C 1.729 0.067 1.355
Cl 0.089 -2.861 2.458
N 0.621 -0.322 0.867
C -0.007 0.429 -0.205
N -1.328 -0.093 -0.473
C -2.057 0.802 -1.360
C -1.266 -1.417 -1.019
F -2.526 -1.968 -1.006
H 3.534 0.915 0.646
H 2.699 1.895 1.831
H 2.103 1.838 0.163
H 2.127 -0.552 2.157
H 0.155 -1.759 1.729
H 0.640 0.396 -1.099
H -0.126 1.477 0.075
H -3.040 0.385 -1.556
H -2.179 1.770 -0.878
H -1.539 0.948 -2.321
H -0.611 -2.036 -0.410
H -0.935 -1.422 -2.068

Changing bonds at start, saddle and product (Å; atoms numbered as listed): C2–Cl3 1.89, 2.88, 3.53; N4–H14 1.01, 1.02, 1.74; Cl3–H14 3.07, 2.46, 1.32